Loss of hydrogen bromide: 12 computed examples (gas phase, no zero-point energy; closed-shell steps only)

barrier in kcal/mol
CCC(C)(C)Br → Br.CC=C(C)C: 46.6 ± 0.4
FC#CC1=C(Br)NC1Br → Br.FC#CC1=CN=C1Br: 45.1 ± 0.6
CCCC1(Br)CNO1 → Br.CC/C=C1/CNO1: 32.3 ± 0.6
CC[C@H]1CON=C([C@@H](C)Br)C1 → Br.C=CC1=NOCC(CC)C1: 48.8 ± 0.8
C[C@H](Br)[C@H]1C[SiH2]ON1 → Br.C/C=C1/C[SiH2]ON1: 56.2 ± 0.6
O=C[C@]1(S)N[C@]1(P)Br → Br.O=CC1(S)N=C1P: 40.5 ± 0.6
CCC(C)(C)Br → Br.C=C(C)CC: 46.4 ± 0.4
CCCC1(Br)CNO1 → Br.CCCC1=CNO1: 29.4 ± 0.6
NC1=CCC1Br → Br.NC1=CC=C1: 65.5 ± 2.0
CC[C@]1(F)[C@H](C)[C@@]1(F)Br → Br.CCC1(F)C(C)=C1F: 74.2 ± 0.7
C/N=N/C(C)Br → Br.C=C/N=N/C: 56.5 ± 2.0
C[C@H](Br)[C@H]1C[SiH2]ON1 → Br.C=CC1C[SiH2]ON1: 55.8 ± 0.6